Calculated reactions and barriers (gas phase, no zero-point energy; reactants and products apart; closed-shell steps only)

reactant: C#C[N:1](CC)[O:2]C=[C:3](C)C
product: C#C[N:1](CC)[C:3](C)(C)C=[O:2]
bonds: broken N1-O2; formed N1-C3
barrier: 17.9 ± 2.1 kcal/mol
reaction energy: -45.9 ± 0.7 kcal/mol

reactant: CC(C)=CO[N:2](C#[CH:1])[CH2:3][CH3:4]
product: CC(C)=CO[N:2]=C=[CH2:1].[CH2:3]=[CH2:4]
bonds: broken N2-C3, C4-H5; formed C1-H5
barrier: 47.3 ± 0.7 kcal/mol
reaction energy: +7.4 ± 0.7 kcal/mol

reactant: C[BH-:5](C)[O:3][C:2]([CH2:1]c1ccccc1)=[NH2+:4]
product: C[BH:5]C.[C:2](=[O:3])=[NH:4].c1ccc([CH3:1])cc1
bonds: broken C1-C2, O3-B5, N4-H6; formed C1-H6
barrier: 99.5 ± 0.9 kcal/mol
reaction energy: +33.4 ± 0.9 kcal/mol

reactant: CN1[CH2:1][C:2]1(Br)CBr
product: C[N+](=[CH2:1])[C-:2](Br)CBr
bonds: broken C1-C2
barrier: 38.3 ± 0.5 kcal/mol
reaction energy: +16.2 ± 0.5 kcal/mol

reactant: C[N:1]1[CH2:2][C:3]1(CBr)[Br:4]
product: C[N:1]=[C:3](CBr)[CH2:2][Br:4]
bonds: broken N1-C2, C3-Br4; formed C2-Br4
barrier: 52.5 ± 0.5 kcal/mol
reaction energy: -17.2 ± 0.5 kcal/mol

reactant: C[N:1]1[CH2:2][C:3]1(Br)CBr
product: C/[N:1]=[CH:2]\[CH:3](Br)CBr
bonds: broken N1-C3, C2-H4; formed C3-H4
barrier: 60.2 ± 0.5 kcal/mol
reaction energy: -14.2 ± 0.5 kcal/mol

reactant: CN1[CH2:1][C:2]1(CBr)[Br:3]
product: CN1[CH:1]=[C:2]1CBr.[BrH:3]
bonds: broken C1-H4, C2-Br3; formed Br3-H4
barrier: 64.4 ± 0.5 kcal/mol
reaction energy: +57.8 ± 0.5 kcal/mol

reactant: CN1[CH2:1][C:2]1(Br)[CH2:3][Br:4]
product: CN([CH2:1][Br:4])[C:2](Br)=[CH2:3]
bonds: broken C1-C2, C3-Br4; formed C1-Br4
barrier: 65.7 ± 2.1 kcal/mol
reaction energy: -11.5 ± 0.5 kcal/mol

reactant: C[N:1]1C(Br)([CH2:3][Br:4])[CH2:2]1
product: C[N:1](C1(Br)[CH2:2][CH2:3]1)[Br:4]
bonds: broken N1-C2, C3-Br4; formed N1-Br4, C2-C3
barrier: 84.4 ± 2.1 kcal/mol
reaction energy: +12.7 ± 0.5 kcal/mol

reactant: C1P[C:3]12[CH2:1][O:2]2.SCC(N[NH2:5])=[CH2:4]
product: C1P/[C:3]1=[CH:1]/[OH:2].SC/C(=[NH+]/[NH-:5])[CH3:4]
bonds: broken C1-H6, O2-C3, N5-H7; formed O2-H7, H6-C4
barrier: 50.7 ± 2.1 kcal/mol
reaction energy: -6.4 ± 0.8 kcal/mol

reactant: C/[CH:1]=N/[CH2:2][CH:3](C)[PH2:4]
product: C[CH2:1]N=[CH2:2].C[CH:3]=[PH:4]
bonds: broken C2-C3, P4-H5; formed C1-H5
barrier: 48.6 ± 0.5 kcal/mol
reaction energy: +27.7 ± 0.5 kcal/mol

reactant: CC(C/[N:2]=[CH:1]/C)[PH2:3]
product: CC1C[N:2]([CH2:1]C)[PH:3]1
bonds: broken P3-H4; formed C1-H4, N2-P3
barrier: 56.5 ± 2.1 kcal/mol
reaction energy: -1.0 ± 0.5 kcal/mol

reactant: C/[CH:1]=N/[CH2:2][CH:3](P)[CH3:4]
product: C[CH2:1]N=[CH2:2].P[CH:3]=[CH2:4]
bonds: broken C2-C3, C4-H5; formed C1-H5
barrier: 60.6 ± 0.5 kcal/mol
reaction energy: +30.4 ± 0.5 kcal/mol

reactant: C/[CH:1]=[N:2]/C[CH:3](C)[PH2:4]
product: C[CH:1]1[NH:2]C[C:3](C)=[PH2:4]1
bonds: broken C3-H5; formed C1-P4, N2-H5
barrier: 62.1 ± 0.5 kcal/mol
reaction energy: +35.0 ± 0.5 kcal/mol

reactant: C/C=N/[CH2:1][CH:2](C)[PH2:3]
product: C/C=N/[CH:1]=[CH:2]\C.[PH3:3]
bonds: broken C1-H4, C2-P3; formed P3-H4
barrier: 71.4 ± 0.5 kcal/mol
reaction energy: +20.5 ± 0.5 kcal/mol

reactant: CC(C/[N:2]=[CH:1]/C)[PH2:3]
product: C[C@H]1C[NH:2][C@@H:1](C)[PH:3]1
bonds: broken P3-H4; formed C1-P3, N2-H4
barrier: 74.0 ± 0.5 kcal/mol
reaction energy: -12.7 ± 0.5 kcal/mol

reactant: C[C@:1]1(CN)[C@H:2]2[NH:3][C@@H:4]12
product: C/[C:1](CN)=[CH:4]\[CH:2]=[NH:3]
bonds: broken C1-C2, N3-C4
barrier: 30.4 ± 0.5 kcal/mol
reaction energy: -43.0 ± 0.5 kcal/mol

reactant: C[C@:1]1(CN)[C@H:2]2N[C@@H:3]12
product: C/[C:1](CN)=[CH:3]/N[CH:2]
bonds: broken C1-C2, C2-C3
barrier: 45.0 ± 0.5 kcal/mol
reaction energy: +0.4 ± 0.5 kcal/mol

reactant: C[C@]1(CN)[C@H:1]2[NH:2][C@@H:3]12
product: CC1(CN)[CH:1]=[N:2][CH2:3]1
bonds: broken C1-C3, N2-H4; formed C3-H4
barrier: 51.8 ± 0.5 kcal/mol
reaction energy: -29.1 ± 0.5 kcal/mol

reactant: C[C@]1(CN)[C@H:1]2N[C@@H:2]12
product: CC1(CN)[C:1]N[CH2:2]1
bonds: broken C1-C2, C1-H3; formed C2-H3
barrier: 55.4 ± 0.5 kcal/mol
reaction energy: +2.2 ± 0.5 kcal/mol

reactant: C=[C:1]=C(C)[O:2][CH2:3][CH2:4]C
product: C=[CH:1]C(C)=[O:2].C[CH:4]=[CH2:3]
bonds: broken O2-C3, C4-H5; formed C1-H5
barrier: 47.6 ± 0.3 kcal/mol
reaction energy: -9.0 ± 0.3 kcal/mol

reactant: CC[CH2:4][O:3][C:2](C)=C=[CH2:1]
product: CC[CH:4]=[O:3].C[C:2]#C[CH3:1]
bonds: broken C2-O3, C4-H5; formed C1-H5
barrier: 48.9 ± 0.3 kcal/mol
reaction energy: +3.3 ± 0.3 kcal/mol

reactant: C=[C:1]=C(C)[O:2][CH2:3]CC
product: C=[C:1](C(C)=[O:2])[CH2:3]CC
bonds: broken O2-C3; formed C1-C3
barrier: 66.8 ± 0.3 kcal/mol
reaction energy: -35.4 ± 0.3 kcal/mol

reactant: C=C=[C:1]([CH3:2])[O:3]CCC
product: C=C=[C:1]=[CH2:2].CCC[OH:3]
bonds: broken C1-O3, C2-H4; formed O3-H4
barrier: 81.2 ± 0.3 kcal/mol
reaction energy: +29.1 ± 0.3 kcal/mol

reactant: CC[CH2:3]OC(C)=[C:2]=[CH2:1]
product: CC[CH:3]1OC(C)=[C:2]1[CH3:1]
bonds: broken C3-H4; formed C1-H4, C2-C3
barrier: 89.3 ± 0.5 kcal/mol
reaction energy: -13.6 ± 0.3 kcal/mol

reactant: C=NC1[CH:1]=C[S:2]1.FC1(F)[C@@H]2[C@H:3]1[S:4]2
product: C=NC1[CH:1]2[CH-][S+:2]1[S:4]C1C(F)(F)[CH:3]12
bonds: broken C3-S4; formed C1-C3, S2-S4
barrier: 41.1 ± 0.9 kcal/mol
reaction energy: -12.8 ± 0.9 kcal/mol